Computed reactant, transition state and product (gas phase, electronic energies; ±0.5 kcal/mol)

CCC1(N=N)CC1 → CCC1=NNCC1 ([1,3] shift of a group)

Reactant (Å):
C 0.58 1.46 1.35
C 0.20 1.28 -0.11
C -0.15 -0.13 -0.51
N -0.56 -0.16 -1.91
N -0.92 -1.28 -2.32
C -0.80 -1.11 0.42
C 0.61 -1.33 -0.01
H 0.85 2.50 1.54
H 1.44 0.85 1.64
H -0.24 1.22 2.02
H 1.02 1.61 -0.74
H -0.65 1.91 -0.34
H -1.17 -1.15 -3.31
H -1.55 -1.75 -0.02
H -0.99 -0.79 1.44
H 1.41 -1.16 0.71
H 0.79 -2.11 -0.74

Transition state (Å), 39.1 kcal/mol above it:
C 0.22 1.63 1.21
C 0.53 1.40 -0.27
C 0.07 0.06 -0.74
N -0.87 -0.04 -1.63
N -1.65 -1.06 -1.73
C -0.33 -1.83 0.60
C 0.73 -1.21 -0.19
H 0.58 2.61 1.53
H 0.69 0.88 1.84
H -0.86 1.59 1.39
H 1.61 1.48 -0.42
H 0.06 2.17 -0.87
H -1.93 -1.12 -2.71
H -0.92 -2.63 0.21
H -0.67 -1.32 1.50
H 1.59 -0.89 0.40
H 1.06 -1.84 -1.02

Product (Å), at -28.4 kcal/mol:
C 0.96 2.01 0.81
C 0.67 1.39 -0.56
C -0.16 0.16 -0.45
N -1.35 0.08 -0.92
N -1.91 -1.16 -0.55
C -0.79 -2.07 -0.25
C 0.24 -1.09 0.30
H 1.59 2.89 0.71
H 1.49 1.30 1.45
H 0.04 2.30 1.31
H 1.61 1.14 -1.05
H 0.14 2.10 -1.19
H -2.51 -1.47 -1.29
H -0.41 -2.54 -1.16
H -1.09 -2.84 0.45
H 0.11 -0.94 1.38
H 1.27 -1.39 0.12

Bond lengths, start to saddle to product (Å; atoms in order): C3–C6 1.50, 2.35, 2.32; N5–C6 2.75, 2.79, 1.47


N=C/C(F)=C1\CS1 → CC(=S)C(F)=C=N

Reactant (Å):
N -2.59 -0.46 0.02
C -1.37 -0.13 0.22
C -0.32 -0.53 -0.70
F -0.69 -1.27 -1.75
C 0.95 -0.20 -0.53
C 1.89 0.51 0.33
S 2.53 -0.35 -1.18
H -3.18 -0.08 0.77
H -1.02 0.47 1.06
H 1.92 1.59 0.28
H 2.18 0.05 1.27

Transition state (Å), 47.0 kcal/mol above it:
N 1.41 1.89 -0.49
C 0.69 0.89 -0.34
C 0.32 -0.27 -1.06
F 0.77 -0.50 -2.28
C -0.53 -1.06 -0.35
C -0.81 -0.49 0.96
S -1.38 -2.49 -0.47
H 1.50 2.59 0.22
H 0.01 0.64 0.75
H -1.79 -0.05 1.12
H -0.36 -0.96 1.83

Product (Å), at 0.6 kcal/mol:
N 1.69 1.83 -0.30
C 1.02 0.89 -0.69
C 0.41 -0.24 -1.04
F 0.69 -0.72 -2.26
C -0.55 -0.94 -0.22
C -0.81 -0.37 1.15
S -1.28 -2.29 -0.76
H 1.33 2.76 -0.48
H -0.27 0.56 1.33
H -1.88 -0.18 1.26
H -0.52 -1.10 1.90

Changing bonds at start, saddle and product (Å; atoms numbered as listed): C2–H9 1.09, 1.31, 2.42; C6–S7 1.85, 2.53, 2.75; C6–H9 3.00, 1.41, 1.09